Computed barriers for different R in [R]C(CSC)=NO ([1,2] hydrogen shift) (electronic energies, gas phase; closed-shell steps only; lowest routes found; ±3 kJ/mol)

R = methylthio: CSC/C(=N\O)SC → CSC/C(=[NH+]\[O-])SC

R,barrier relative to R = H / kJ/mol,reaction energy / kJ/mol
trimethylsilyl,-6,+35
methylthio,-3,+48
H,0,+41
2-thienyl,0,+44
trifluoromethoxy,+3,+71
(R = H: 245 kJ/mol)